Loss of acetic acid, calculated reaction energy (gas phase, electronic energies; products apart; closed-shell steps only; ±2 kJ/mol)

reaction energy in kJ/mol
CC(=O)OC(O)C(=O)CO | CC(=O)O.O=CC(=O)CO | 58
C=C(O)ON(C)BC | C=NBC.CC(=O)O | -169
C=C(O)ON(C)BC | C/B=N/C.CC(=O)O | -209
C=C=NCOC(C)=O | C#CN=C.CC(=O)O | 115
C=C(C)C(C)(O)OC(C)=O | C=C(C)C(C)=O.CC(=O)O | 22
C=C(C)C(C)(O)OC(C)=O | C=C(C)C(=C)O.CC(=O)O | 68